Calculated reactions, lowest barriers found (gas phase, electronic energies; relative to the pair in contact; products in contact; ±3 kJ/mol)

reaction, barrier, reaction energy (kJ/mol)
CC(C)(C)C#C[O-].OO>>CC(C)(C)C([O-])=C=O.O,91,-252
C=[N+]([O-])[O-].O=[N+]([O-])/C=C/Cl>>O=[N+]([O-])CC(Cl)C=[N+]([O-])[O-],3,-133
C=[N+]([O-])[O-].O=[N+]([O-])/C=C/Cl>>C=[N+]([O-])OC(Cl)C=[N+]([O-])[O-],20,-24
C=[N+]([O-])[O-].O=[N+]([O-])/C=C/Cl>>C=[N+]([O-])O/C=C/[N+](=O)[O-].[Cl-],26,-68
C=[N+]([O-])[O-].O=[N+]([O-])/C=C/Cl>>O=N/C=C/Cl.O=[N+]([O-])C[O-],71,-58